Easiest reactions found, calculated (electronic energies, gas phase; reactants and products apart; closed-shell steps only; machine-learned potential, ±1.8 kJ/mol)

product, barrier, reaction energy (kJ/mol)

From C=C(C)CCO.[SiH4]
C=C(C)CCO[SiH3].[H][H]	168	-63
CC(C[SiH3])CCO	247	-106  (addition)

From C=C(C)CN.[SiH4]
C=C(C)CN[SiH3].[H][H]	170	-26
CC(CN)C[SiH3]	209	-122  (addition)
CC(C)([SiH3])CN	237	-115  (addition)
C/C(=C\[SiH3])CN.[H][H]	308	20
C/C(=C/[SiH3])CN.[H][H]	312	18
C=C(CN)C[SiH3].[H][H]	325	23
C=C(C)C(N)[SiH3].[H][H]	327	32

From C=CC.[SiH4]
CCC[SiH3]	207	-126  (addition)
CC(C)[SiH3]	226	-122  (addition)
C/C=C/[SiH3].[H][H]	312	17
C=C(C)[SiH3].[H][H]	317	22
C=CC[SiH3].[H][H]	327	25

From C/C=C/C(C)C.[SiH4]
CCC([SiH3])C(C)C	212	-107  (addition)
CC(C)CC(C)[SiH3]	230	-113  (addition)
C/C=C/C(C)(C)[SiH3].[H][H]	323	30
C/C=C/C(C)C[SiH3].[H][H]	338	29

From C/C=C\CF.[SiH4]
CCC([SiH3])CF	228	-123  (addition)

From C/C=C/C1CC1.[SiH4]
CCC([SiH3])C1CC1	251	-110  (addition)

From C/C=C/Br.[SiH4]
CCC([SiH3])Br	223	-130  (addition)
CC([SiH3])CBr	232	-128  (addition)

From C=CC(=C)C.[SiH4]
C/C=C(/C)C[SiH3]	139	-122  (addition)
CC(C)=CC[SiH3]	141	-122  (addition)
C=CC(C)C[SiH3]	203	-103  (addition)
C/C=C(\C)C[SiH3]	217	-118  (addition)
C=C(C)CC[SiH3]	223	-111  (addition)
C=C(C)C(C)[SiH3]	229	-112  (addition)
C=CC(C)(C)[SiH3]	255	-102  (addition)